Loss of methane, calculated barrier and reaction energy (electronic energies, gas phase; products apart; closed-shell steps only)

barrier, reaction energy in kJ/mol
CC/C(=C\S)C(O)C(C)(C)F | C.C=C(C=S)C(O)C(C)(C)F | 275 ± 3 | 69 ± 3
CC(N)(CF)/C(S)=N\N | C.N=N/C(S)=C(\N)CF | 304 ± 3 | 68 ± 3
CCCCNB(C)C | C.CB=NCCCC | 329 ± 3 | 112 ± 2
C[C@@H]1C(=C=N)CC[C@@H]1C | C.CC1C=C(C#N)CC1 | 336 ± 3 | -39 ± 3
CC(N)C1CN(C)C1 | C.CN1CC(C=N)C1 | 351 ± 9 | 68 ± 2
C/N=C1/CCOC1(C)F | C.C=NC1=C(F)OCC1 | 364 ± 3 | 134 ± 3
CCCCNB(C)C | C.C=BNCCCC | 365 ± 2 | 209 ± 2
C=C(Cl)C(C)(O)CC | C.C=C(Cl)C(=O)CC | 381 ± 2 | 37 ± 2
CC(O)CS | C.O=CCS | 392 ± 2 | 60 ± 1
C=C(O)C(C)(Br)C(C)(C)O | C.C=C(O)C(C)(Br)C(C)=O | 393 ± 3 | 53 ± 3
C=C[C@@H](OC(C)=O)[C@@H](C)O | C.C=CC(C=O)OC(C)=O | 399 ± 2 | 62 ± 2
CC(C)(N)C(O)=C=O | C.CC(=N)C(O)=C=O | 420 ± 2 | 56 ± 2